Calculated start, saddle point and product (electronic energies, gas phase; from a machine-learned potential, ±0.6 kcal/mol)

CCC(Cl)C(=N)CS → C/C=C/C(=N)CS.Cl (loss of hydrogen chloride)

18
reactant, positions in Å
C -0.548 -2.791 0.230
C 0.002 -1.550 -0.455
C -0.357 -0.268 0.265
Cl -2.149 -0.025 0.264
C 0.275 0.976 -0.320
N 0.999 0.865 -1.355
C -0.015 2.259 0.435
S 0.894 3.712 -0.126
H -1.636 -2.784 0.251
H -0.226 -3.687 -0.296
H -0.192 -2.861 1.258
H -0.344 -1.479 -1.485
H 1.091 -1.589 -0.500
H -0.098 -0.336 1.323
H 1.360 1.786 -1.616
H 0.151 2.104 1.501
H -1.069 2.510 0.322
H 2.095 3.328 0.322

18
transition state, 55 kcal/mol above the reactant
C -0.127 -2.871 0.281
C 0.102 -1.546 -0.396
C -0.083 -0.344 0.286
Cl -2.485 0.033 -0.677
C 0.446 0.950 -0.204
N 1.443 0.884 -0.995
C -0.212 2.203 0.327
S 0.695 3.727 0.008
H -0.895 -2.790 1.047
H -0.446 -3.620 -0.441
H 0.793 -3.223 0.745
H -0.986 -1.141 -0.814
H 0.770 -1.492 -1.247
H -0.623 -0.340 1.224
H 1.748 1.831 -1.232
H -0.414 2.096 1.392
H -1.180 2.307 -0.163
H 1.688 3.508 0.878

18
product, 13 kcal/mol relative to the reactant
C -0.154 -2.903 0.350
C 0.352 -1.593 -0.150
C 0.071 -0.411 0.411
Cl -2.729 0.082 -1.679
C 0.589 0.876 -0.107
N 1.500 0.894 -0.995
C -0.087 2.093 0.498
S 0.567 3.693 -0.012
H -0.792 -2.780 1.223
H -0.723 -3.419 -0.425
H 0.678 -3.556 0.616
H -1.663 -0.429 -1.180
H 0.998 -1.592 -1.021
H -0.580 -0.367 1.279
H 1.711 1.860 -1.251
H -0.077 2.015 1.584
H -1.137 2.094 0.195
H 1.711 3.616 0.679

Bond lengths, start to saddle to product (Å; atoms in order): C2–H12 1.09, 1.23, 2.54; C3–Cl4 1.81, 2.62, 3.53; Cl4–H12 2.90, 1.91, 1.28